Isomers, calculated energies in kJ/mol (electronic energies, gas phase; best shapes found; ±3 kJ/mol)

| isomer | energy |
|---|---|
| C#CCCC(C#N)CC#N | 0 |
| N#CC1CC=C=CC(=N)C1 | 36 |
| N#CCC1CC=C=CC1=N | 81 |
| C#CCCC(C#N)C=C=N | 108 |

| isomer | energy |
|---|---|
| CC(=O)C(C)C#N | 0 |
| CC(C#N)CC=O | 21 |
| C/C(C#N)=C\CO | 68 |
| C[C@H]1OC[C@H]1C#N | 103 |
| C[C@H](C#N)[C@@H]1CO1 | 117 |
| CC=C=NCC=O | 163 |

| isomer | energy |
|---|---|
| CN1CC[C@H]2CSBO[C@@H]2C1 | 0 |
| BSCC1CCN(C)CC1=O | 195 |
| BSCC1CCN(C)C=C1O | 230 |
| BSCC(CC)C(=O)CN=C | 245 |
| BSCC(CCN=C)C(=C)O | 280 |

| isomer | energy |
|---|---|
| C=CNC(=C=S)OC | 0 |
| C/N=C/SC#COC | 56 |
| COC#CSC1CN1 | 111 |

| isomer | energy |
|---|---|
| CC1(Cl)CCCCS1 | 0 |
| CSC1(Cl)CCCC1 | 30 |
| C=CCC(C)(Cl)SC | 97 |
| CS[C@@]1(Cl)C[C@H](C)C1 | 102 |
| C=CC(C)(CCl)SC | 110 |

| isomer | energy |
|---|---|
| CC1(C)OP=NC1CF | 0 |
| CC1(C)OPN=C1CF | 35 |
| CC1(C)OPN/C1=C/F | 61 |
| C=C(C)/C(CF)=N\PO | 95 |
| CC1(C)OP=[NH+][C-]1CF | 123 |